Lowest calculated barriers found (electronic energies, gas phase; relative to separate molecules; machine-learned potential, ±0.04 eV)

# FC1=C(S)CO1.N#CCN1OS1

| product | barrier (eV) | reaction energy (eV) | kind |
|---|---|---|---|
| F[C@]1(N=C=CN2OS2)OC[C@@H]1S | 1.60 | -0.28 | addition |